Calculated start, saddle point and product (electronic energies, gas phase; from a machine-learned potential, ±0.5 kcal/mol)

C=CC1OCB1O → C/C=C/OCB=O

14
reactant, positions in Å
C -1.459 -1.934 -0.466
C -0.967 -0.909 0.232
C -0.302 0.271 -0.382
O -0.681 1.532 0.259
C 0.670 1.958 0.628
B 1.199 0.604 0.027
O 2.392 -0.002 -0.036
H -1.450 -1.931 -1.548
H -1.885 -2.796 0.025
H -1.009 -0.920 1.315
H -0.516 0.310 -1.455
H 0.752 2.103 1.706
H 0.942 2.889 0.127
H 2.353 -0.870 -0.442

14
transition state, 29.6 kcal/mol above the reactant
C -0.392 -1.899 -0.446
C -0.948 -0.778 0.184
C -0.707 0.502 -0.340
O -0.852 1.679 0.441
C 0.574 1.991 0.553
B 0.982 0.554 0.017
O 1.751 -0.463 -0.021
H -0.346 -1.900 -1.531
H -0.537 -2.866 0.011
H -1.205 -0.839 1.238
H -0.828 0.654 -1.413
H 0.836 2.213 1.587
H 0.831 2.842 -0.079
H 0.881 -1.389 -0.211

14
product, -16.9 kcal/mol relative to the reactant
C -1.248 -2.011 -0.734
C -0.825 -0.978 0.260
C -0.486 0.260 -0.080
O -0.196 1.213 0.867
C 0.903 2.038 0.505
B 2.255 1.265 0.582
O 3.304 0.679 0.649
H -1.216 -1.619 -1.749
H -2.264 -2.349 -0.535
H -0.809 -1.242 1.309
H -0.461 0.607 -1.110
H 0.917 2.869 1.209
H 0.764 2.458 -0.496
H -0.601 -2.886 -0.686

Changing bonds at start, saddle and product (Å; atoms numbered as listed): C3-B6 1.59, 1.73, 2.99; O7-H14 0.96, 1.29, 5.45; C1-H14 3.96, 1.39, 1.09